[R]c1ccccc1 with hydrogen bromide (addition): calculated barriers for 5 substituents R (gas phase, electronic energies; relative to separate molecules; lowest routes found; ±0.04 eV)

R = dimethylphosphino: Br.CP(C)c1ccccc1 → CP(C)[C@@H]1C=C[C@@H](Br)C=C1

R,barrier / eV,reaction energy / eV
trimethylsilyl,1.65,0.53
carboxymethyl,1.69,0.58
dimethylphosphino,1.70,0.54
trifluoromethyl,1.77,0.54
difluoromethyl,1.83,0.53